Computed reactions, easiest found (electronic energies, gas phase; products apart; ±0.7 kcal/mol)

reactant: C=C(F)[C@@]1(C=O)C[C@H]1CC
product: C/C=C/C/C(C=O)=C(/C)F
reaction energy: -8.5 kcal/mol
barrier: 45.0 kcal/mol

reactant: C=C(F)[C@@]1(C=O)C[C@H]1CC
product: C/C=C\C/C(C=O)=C(/C)F
reaction energy: -7.6 kcal/mol
barrier: 45.2 kcal/mol

reactant: C=C(F)[C@@]1(C=O)C[C@H]1CC
product: C=C(F)C(=C=O)CCCC
reaction energy: -4.2 kcal/mol
barrier: 51.3 kcal/mol

reactant: C=C(F)[C@@]1(C=O)C[C@H]1CC
product: C#C[C@@]1(C=O)C[C@H]1CC.F
reaction energy: 26.4 kcal/mol
barrier: 71.5 kcal/mol